Isomers by computed energy, kcal/mol (gas phase, no zero-point energy; best shapes found; machine-learned potential, ±0.6 kcal/mol)

B/N=C\CCCl  0.0
[BH3-][N+]#CCCCl  20.2
[BH3-][N+]#CC(C)Cl  23.2
ClCCC1=[NH+][BH2-]1  28.8

C=CC(CC)(CN=C)N=C  0.0
C=NC1(CC)CN(C)C1=C  0.4
C#CN(C)C/C(CC)=N/C  18.4

OC1=CC(O)=NCO1  0.0
O=C/N=C(O)\C=C/O  2.7
OC1=CC(O)OC=N1  5.0
OC1=NCO[C@H]2O[C@@H]12  24.6

C=C(C)/C(F)=C/c1ccco1  0.0
C=C/C=C(/F)Cc1ccco1  6.8
F/C(=C\c1ccco1)C1CC1  11.6
O/C=C\C=C=C=C(F)C1CC1  57.3
F[C@]1(C2CC2)C=C2C=C[C@H]1O2  88.1